Computed reactions, easiest found (gas phase, no zero-point energy; relative to separate molecules; products apart, ions in contact; closed-shell steps only)

C/C=C1\OC(C)(C)C2=CC21
* CC(C)=C1[C@@H]2C(=O)[C@H](C)[C@H]12, barrier 1.36 ± 0.02 eV   ΔE = -1.31 ± 0.02 eV  ([3,3] sigmatropic shift)


O=C[SiH3].OOC1(O)CN1
* OO[C@@]1(O[C@H](O)[SiH3])CN1, barrier 1.58 ± 0.03 eV   ΔE = -0.67 ± 0.03 eV  (addition)


C[C@@H]1[C@H]2C=N[C@]1(C)S2
* CC1=N[C@H]2S[C@H]2[C@H]1C, barrier 0.81 ± 0.03 eV   ΔE = -0.97 ± 0.02 eV  ([1,3] shift of a group)
* C[C@@H]1C=CN2S[C@]12C, barrier 1.27 ± 0.09 eV   ΔE = -0.11 ± 0.02 eV  ([1,3] shift of a group)


C[C@@H](C=N)[C@@]1(O)C(=C=S)N1C
* CC(C=N)/C(O)=[N+](/C)C#C[S-], barrier 0.94 ± 0.03 eV   ΔE = -0.37 ± 0.03 eV  (ring opening)
* C=N[C@](O)(C#CS)[C@@H](C)C=N, barrier 1.78 ± 0.03 eV   ΔE = -0.30 ± 0.03 eV
* CNC(=C=S)C(=O)C(C)C=N, barrier 1.86 ± 0.03 eV   ΔE = -1.32 ± 0.03 eV


CN1CCC(N)CC1(C)C
* CN(CCC=N)C(C)(C)C, barrier 4.69 ± 0.03 eV   ΔE = 0.84 ± 0.03 eV
* C[C@@H]1C[C@@H](N)CCN(C)C1, barrier 5.00 ± 0.03 eV   ΔE = 0.33 ± 0.03 eV


CC(N)C=N.NNC(=O)Br
* CC(C=N)NC(=O)[NH2+]N.[Br-], barrier 1.66 ± 0.03 eV   ΔE = -0.59 ± 0.03 eV
* C[C@@H](C=N)N[C@@](O)(Br)NN, barrier 1.77 ± 0.03 eV   ΔE = 0.01 ± 0.03 eV  (addition)
* C[C@@H](N)/C=N/[C@@](O)(Br)NN, barrier 1.84 ± 0.03 eV   ΔE = -0.07 ± 0.03 eV  (addition)


C[BH-]1C[S+]1C.C[SiH](S)N=O
* CB[Si](C)(S)N=O.CSC, barrier 1.26 ± 0.09 eV   ΔE = 0.48 ± 0.09 eV


S=C1[C@@H]2C[Si@]12CC#CCl
* C=[Si](C=C=S)CC#CCl, barrier 1.81 ± 0.03 eV   ΔE = -0.20 ± 0.03 eV


C[BH2-][SH+]CC(F)(F)F
* CBSCC(F)(F)F.[H][H], barrier 0.82 ± 0.02 eV   ΔE = -0.36 ± 0.02 eV  (loss of hydrogen)
* BSCC(F)(F)F.C, barrier 1.15 ± 0.02 eV   ΔE = -0.56 ± 0.02 eV  (loss of methane)
* C[BH2-][S+]1CC1(F)F.F, barrier 2.69 ± 0.02 eV   ΔE = 1.34 ± 0.02 eV  (loss of hydrogen fluoride)
* CBS.CC(F)(F)F, barrier 3.08 ± 0.03 eV   ΔE = -1.19 ± 0.02 eV
* C[BH-]1[SH+]C1C(F)(F)F.[H][H], barrier 3.11 ± 0.02 eV   ΔE = 0.41 ± 0.02 eV  (loss of hydrogen)
* C[BH2-][SH+]C=C(F)F.F, barrier 3.30 ± 0.02 eV   ΔE = 1.38 ± 0.02 eV  (loss of hydrogen fluoride)
* C[BH2-][SH+]C(F)(F)CF, barrier 3.87 ± 0.02 eV   ΔE = 0.87 ± 0.02 eV
* C=C(F)F.C[BH2-][SH+]F, barrier 4.09 ± 0.03 eV   ΔE = 2.14 ± 0.03 eV


CC(CO)N=C1CNC1
* C/C=N/C1CNC1.C=O, barrier 2.28 ± 0.03 eV   ΔE = 1.00 ± 0.03 eV  (loss of formaldehyde)
* CC1COC2(CNC2)N1, barrier 2.34 ± 0.03 eV   ΔE = -0.30 ± 0.03 eV
* C=O.CCN=C1CNC1, barrier 4.12 ± 0.03 eV   ΔE = 0.99 ± 0.03 eV  (loss of formaldehyde)


N=CC(O)(CO)NP(O)Cl
* N=CC(=O)CO.NP(O)Cl, barrier 2.00 ± 0.03 eV   ΔE = 0.48 ± 0.03 eV
* N=CC(O)(CO)/N=P\Cl.O, barrier 2.27 ± 0.03 eV   ΔE = 1.52 ± 0.03 eV  (loss of water)
* N=C/C(CO)=N/P(O)Cl.O, barrier 2.49 ± 0.03 eV   ΔE = 0.66 ± 0.03 eV  (loss of water)
* CO.N=CC(=O)NP(O)Cl, barrier 3.67 ± 0.03 eV   ΔE = 0.04 ± 0.03 eV  (loss of methanol)


C/C=C(N=O)/C(P)=C\F
* C=CC(=N\O)/C(P)=C\F, barrier 1.04 ± 0.03 eV   ΔE = -0.56 ± 0.03 eV  ([1,5] hydrogen shift)
* C[C@@H]1C(N=O)=C(P)[C@@H]1F, barrier 2.09 ± 0.09 eV   ΔE = 0.25 ± 0.03 eV  (ring closure (ring of 4))